[1,2] shift of a group: 10 computed examples (gas phase, electronic energies; closed-shell steps only; machine-learned potential)

(barrier, reaction energy; kcal/mol)
CC(=O)O/C=C/C(O)[N+](=O)[O-] → CC(=O)O/C=C/C(O)ON=O: 50.6 ± 0.8, -0.8 ± 0.8
Nc1ccc(/C=C/C(O)[N+](=O)[O-])cc1 → Nc1ccc(/C=C/C(O)ON=O)cc1: 45.1 ± 1.0, +0.4 ± 1.0
CO[C@H]1COC(=S)[C@H](Cl)P1 → COC1COC(=S)C=[PH]1Cl: 54.7 ± 2.1, -0.2 ± 0.7
O=[N+]([O-])/C=C\C(O)O → O=NO/C=C\C(O)O: 60.6 ± 0.6, -0.9 ± 0.6
O=C1BCC(O)CC1 → [O+]#C[BH-]1CCC(O)C1: 10.4 ± 0.6, -14.3 ± 0.6
CC(O)/C=C\[N+](=O)[O-] → CC(O)/C=C\ON=O: 58.4 ± 0.6, -0.7 ± 0.6
CSC(O)/C=C/[N+](=O)[O-] → CSC(O)/C=C/ON=O: 63.0 ± 0.6, +2.2 ± 0.6
CC1=C(F)OC(F)=C=N1 → Cc1nc(F)[c-][o+]c1F: 70.2 ± 0.7, -14.0 ± 0.6
CC(=O)C/C=C/C(O)[N+](=O)[O-] → CC(=O)C/C=C/C(O)ON=O: 49.0 ± 0.8, -0.2 ± 0.8
N=C1C=NC1(O)N=O → N=C1C=NC(O)=[N+]1[O-]: 15.8 ± 0.6, -33.6 ± 0.6